Computed reactions, easiest found (electronic energies, gas phase; products apart; closed-shell steps only; from a machine-learned potential, ±3 kJ/mol)

C[C@H](CN)C[C@H](O)CBr

| product | barrier (kJ/mol) | reaction energy (kJ/mol) | kind |
|---|---|---|---|
| Br.C=C(O)CC(C)CN | 234 | 79 | loss of hydrogen bromide |
| CC(CN)C/C=C/Br.O | 293 | 79 | loss of water |
| CC(C)CN.O=CCBr | 312 | 85 |  |
| C=C(C)CC(O)CBr.N | 341 | 61 | loss of ammonia |
| CC[C@H](N)C[C@H](O)CBr | 483 | -3 |  |
| C[C@H](N)CC[C@H](O)CBr | 513 | 7 |  |

* * *

C=C=C(N)N(C)C(C)C

| product | barrier (kJ/mol) | reaction energy (kJ/mol) | kind |
|---|---|---|---|
| C=C[C-](N)[N+](C)=C(C)C | 140 | 56 | [1,4] hydrogen shift |
| C=CC(=N)N(C)C(C)C | 179 | -97 | [1,3] hydrogen shift |
| C=C=C([NH-])[NH+](C)C(C)C | 199 | 138 | [1,3] hydrogen shift |
| C=C=C(N)NC.C=CC | 306 | 81 | loss of propene |

* * *

CC[C@H]1CCC(=S)[C@@]1(C)SC

| product | barrier (kJ/mol) | reaction energy (kJ/mol) | kind |
|---|---|---|---|
| C=S.CCC1CCC(S)=C1C | 169 | 119 |  |
| C/C=C\CC/C(S)=C(\C)SC | 239 | 91 |  |
| CC[C@H]1CC=C(S)[C@@]1(C)SC | 276 | 16 | [1,3] hydrogen shift |
| C/C=C\CCC(=S)C(C)SC | 379 | 79 |  |

* * *

CC#C[C@](C)(S)[C@H](C)P

| product | barrier (kJ/mol) | reaction energy (kJ/mol) | kind |
|---|---|---|---|
| CC=C=C(C)S.CC=P | 209 | 91 |  |
| C/C=C1/S[C@]1(C)[C@H](C)P | 250 | -44 |  |
| C=CP.CC=C=C(C)S | 251 | 102 |  |
| CC#CC(C)=S.CCP | 324 | 69 |  |